Computed reactions, easiest found (gas phase, electronic energies; products apart; ±0.6 kcal/mol)

{
 "reactant": "CCC(CN)C(C)=C=CS",
 "reactions_kcal_mol": [
  {
   "product": "CCC(CN)/C(C)=C\\C=S",
   "reaction_energy": -15,
   "barrier": 48,
   "type": "[1,3] hydrogen shift"
  },
  {
   "product": "C#CC(=C)C(CC)CN.S",
   "reaction_energy": 21,
   "barrier": 66,
   "type": "loss of hydrogen sulfide"
  },
  {
   "product": "C.CCC(C#CC=S)CN",
   "reaction_energy": 18,
   "barrier": 81,
   "type": "loss of methane"
  },
  {
   "product": "CC#CC=S.CCCCN",
   "reaction_energy": 23,
   "barrier": 82
  }
 ]
}

{
 "reactant": "CO[C@](S)(SC)[C@H](C)O",
 "reactions_kcal_mol": [
  {
   "product": "CO.CSC(=S)C(C)O",
   "reaction_energy": 5,
   "barrier": 38,
   "type": "loss of methanol"
  },
  {
   "product": "CO/C(S)=C(\\C)O.CS",
   "reaction_energy": 18,
   "barrier": 61,
   "type": "loss of methanethiol"
  },
  {
   "product": "CO[C@@](C)(SS)[C@H](C)O",
   "reaction_energy": -6,
   "barrier": 71
  },
  {
   "product": "CO.CS/C(S)=C(/C)O",
   "reaction_energy": 8,
   "barrier": 73,
   "type": "loss of methanol"
  },
  {
   "product": "C=CC(S)(OC)SC.O",
   "reaction_energy": 18,
   "barrier": 74,
   "type": "loss of water"
  },
  {
   "product": "CC(O)C(=S)S.COC",
   "reaction_energy": 18,
   "barrier": 75
  }
 ]
}

{
 "reactant": "C=C1N[C@H](C)O[C@@]1(C)O",
 "reactions_kcal_mol": [
  {
   "product": "C=C(NC(C)O)C(C)=O",
   "reaction_energy": -2,
   "barrier": 45
  },
  {
   "product": "C=C(/N=C/C)C(C)(O)O",
   "reaction_energy": 7,
   "barrier": 68
  }
 ]
}